Computed reactions, easiest found (gas phase, no zero-point energy; relative to separate molecules; products apart, ions in contact; closed-shell steps only; from a machine-learned potential)

Reactions of C=CCCl.F
1. CC(F)CCl; activation energy 45.4 ± 0.3 kcal/mol   ΔE -16.9 ± 0.3 kcal/mol  (addition)
2. C=CCF.Cl; activation energy 46.7 ± 0.4 kcal/mol   ΔE +6.3 ± 0.3 kcal/mol
3. FCCCCl; activation energy 49.4 ± 0.3 kcal/mol   ΔE -14.3 ± 0.3 kcal/mol  (addition)


Reactions of C#N.OCC/C=C/CCl
1. C=NC(/C=C\Cl)CCO; activation energy 45.0 ± 0.6 kcal/mol   ΔE -0.9 ± 0.6 kcal/mol  (addition)
2. N=COCC/C=C/CCl; activation energy 54.7 ± 0.6 kcal/mol   ΔE -13.9 ± 0.6 kcal/mol  (addition)


Reactions of BO.COC(=O)/C=C/CCl
1. COC(=O)C(BO)CCCl; activation energy 15.1 ± 0.7 kcal/mol   ΔE -36.4 ± 0.7 kcal/mol  (addition)
2. CO/C(=C/CCCl)OBO; activation energy 16.8 ± 0.7 kcal/mol   ΔE -36.8 ± 0.7 kcal/mol  (addition)
3. C/[O+]=C1/C=C(CCl)[BH-](O)O1.[H][H]; activation energy 42.3 ± 0.7 kcal/mol   ΔE -6.0 ± 0.7 kcal/mol
4. BOC(CCl)CC(=O)OC; activation energy 50.3 ± 0.7 kcal/mol   ΔE -15.7 ± 0.7 kcal/mol  (addition)
5. CO/C(O)=C/C(BO)CCl; activation energy 51.4 ± 0.7 kcal/mol   ΔE -8.2 ± 0.7 kcal/mol  (addition)


Reactions of C=CCCl.C=[N+](C)[O-]
1. CN1CCC(CCl)O1; activation energy 12.8 ± 0.6 kcal/mol   ΔE -34.4 ± 0.6 kcal/mol  ([3+2] cycloaddition)
2. CN1CC(CCl)CO1; activation energy 13.2 ± 0.6 kcal/mol   ΔE -32.1 ± 0.6 kcal/mol  ([3+2] cycloaddition)
3. C=CCO[N+](=C)C.[Cl-]; activation energy 36.9 ± 0.6 kcal/mol   ΔE +13.2 ± 0.6 kcal/mol  (substitution at carbon)
4. C[N+](C)([O-])C/C=C\Cl; activation energy 37.4 ± 2.1 kcal/mol   ΔE -4.2 ± 0.6 kcal/mol  (addition)
5. C=NC.ClCC1CO1; activation energy 48.4 ± 0.6 kcal/mol   ΔE -18.6 ± 0.6 kcal/mol


Reactions of C#CNC(C)(CNN)NC
1. C#C[N-]C(C)(CNN)[NH2+]C; activation energy 39.0 ± 0.7 kcal/mol   ΔE +25.7 ± 0.7 kcal/mol  ([1,3] hydrogen shift)
2. C=C(CNN)NC.C=C=N; activation energy 42.8 ± 0.7 kcal/mol   ΔE +2.7 ± 0.7 kcal/mol
3. C#CNC(C)(C=N)NC.N; activation energy 71.1 ± 2.1 kcal/mol   ΔE -11.6 ± 0.7 kcal/mol  (loss of ammonia)


Reactions of CS(=O)/C=C/CCl.S
1. C[S+](O)[CH-]C(S)CCl; activation energy 21.9 ± 0.6 kcal/mol   ΔE +3.9 ± 0.6 kcal/mol  (addition)


Reactions of CO/C=C\CCl.NN
1. COC(CCCl)NN; activation energy 44.9 ± 0.6 kcal/mol   ΔE -24.6 ± 0.6 kcal/mol  (addition)


Reactions of BO.C=C/C=C/CCl
1. CC(BO)/C=C/CCl; activation energy 17.1 ± 0.6 kcal/mol   ΔE -30.0 ± 0.6 kcal/mol  (addition)
2. C=CC(BO)CCCl; activation energy 18.2 ± 0.6 kcal/mol   ΔE -30.3 ± 0.6 kcal/mol  (addition)
3. C=CCC(BO)CCl; activation energy 20.7 ± 0.6 kcal/mol   ΔE -28.6 ± 0.6 kcal/mol  (addition)
4. BOC(C)/C=C/CCl; activation energy 50.2 ± 0.6 kcal/mol   ΔE -12.7 ± 0.6 kcal/mol  (addition)
5. OBC/C=C/CCCl; activation energy 51.8 ± 0.6 kcal/mol   ΔE -30.6 ± 0.6 kcal/mol  (addition)
6. BOC(C=C)CCCl; activation energy 52.1 ± 0.6 kcal/mol   ΔE -12.2 ± 0.6 kcal/mol  (addition)
7. C/C=C/C(BO)CCl; activation energy 55.1 ± 0.6 kcal/mol   ΔE -31.9 ± 0.6 kcal/mol  (addition)